Calculated relative energies of isomers, kcal/mol (gas phase, no zero-point energy; best shapes found; ±0.6 kcal/mol)

B/C(O)=C(\C=C)ONO < BC(=O)/C(=C\C)ONO < BC(=O)C/C=C/ONO < ONOC1=CCC12[BH2-][OH+]2
0.0, 3.6, 7.3, 16.3

CNC(=O)/N=C\CCl < CNC(CCl)N=C=O < CN/C(O)=N/C=C/Cl < C/N=C(O)\N=C/CCl < C/N=C([O-])/[NH+]=C\CCl
0.0, 4.1, 12.8, 17.2, 29.5

C[C@H]1[C@H](C)S[C@H](N)C[C@@H]1O < CC[C@H](C)S[C@H](N)CC=O < C[C@H]1[C@H](C)[NH2+][C@@H]([S-])C[C@@H]1O
0.0, 13.2, 21.7

CC/C(C)=C(\P)N[SiH3] < CCC(C[SiH3])C(N)=P < CC/C(C[SiH3])=C(/N)P < CC[C@@]1(C[SiH3])P[C@@H]1N < CC/C(C[SiH3])=C(/[NH3+])[PH-]
0.0, 6.9, 10.9, 15.1, 51.0